Computed reactions and their energies (gas phase, electronic energies; reactants and products apart)

From FC#CC(F)Cl.O=C/N=C1\CS1
→ FC1=C([C@H](F)Cl)[C@]2(CS2)N=CO1: energy change -73.8 ± 0.8 kcal/mol  ([4+2] cycloaddition)
→ FC1=C([C@H](F)Cl)[C@@]2(CS2)N=CO1: energy change -73.8 ± 0.8 kcal/mol  ([4+2] cycloaddition)
→ FC1=C([C@H](F)Cl)OC=N[C@]12CS2: energy change -69.6 ± 0.9 kcal/mol  ([4+2] cycloaddition)

From C=C(C)C(CO)CCP
→ C=O.CC(C)=CCCP: energy change 18.4 ± 0.6 kcal/mol  (loss of formaldehyde)
→ CC1(C)OCC1CCP: energy change 3.6 ± 0.6 kcal/mol
→ C=C(C)C(=C)CCP.O: energy change 7.5 ± 0.6 kcal/mol  (loss of water)
→ CC1(C)PCCC1CO: energy change -19.8 ± 0.6 kcal/mol
→ C[C@H]1COC[C@H]1CCP: energy change -6.3 ± 0.6 kcal/mol
→ C[C@H]1COC[C@@H]1CCP: energy change -7.6 ± 0.6 kcal/mol
→ C=C(C)CCCP.C=O: energy change 19.4 ± 0.6 kcal/mol  (loss of formaldehyde)
→ C[C@H]1C[C@@H](P)C[C@H]1CO: energy change -13.6 ± 0.6 kcal/mol

From C/N=C1/CN2NN12.C=NC#CPC
→ CPC1=C=NCN(C)C12CN1NN12: energy change -13.1 ± 1.0 kcal/mol  ([4+2] cycloaddition)
→ C/N=C1/CN2N(CN=C=CPC)N12: energy change -30.1 ± 0.9 kcal/mol  (addition)
→ C/N=C(\C[N+]#CC#[PH]C)CN1[N-]N1: energy change 13.1 ± 2.2 kcal/mol

From CC/C(ONC)=C(\F)Cl
→ C=N.CCC(=O)C(F)Cl: energy change -33.1 ± 0.6 kcal/mol
→ CC/C(F)=C(/Cl)ONC: energy change -2.0 ± 0.6 kcal/mol